Isomers, calculated energies in kcal/mol (electronic energies, gas phase; best shapes found; from a machine-learned potential)

| isomer | energy |
|---|---|
| CCC(=O)NCNC | 0.0 |
| CCC1(O)CNCN1 | 9.4 ± 0.6 |
| CCC(=O)CNCN | 13.1 ± 0.6 |
| C=NC(O)(CC)CN | 15.6 ± 0.6 |
| C=NCC(N)(O)CC | 16.1 ± 0.6 |

---

| isomer | energy |
|---|---|
| N=NC1(F)COC(=O)O1 | 0.0 |
| O=C1N=NC(F)(CO)O1 | 0.8 ± 0.6 |
| N=NC(=O)OCC(=O)F | 2.9 ± 0.6 |
| O=C=NNC(O)(F)C=O | 8.8 ± 0.6 |
| O=C1N=NC(O)(F)CO1 | 9.1 ± 0.6 |

---

| isomer | energy |
|---|---|
| O/C(OP)=C1/OCC=C1S | 0.0 |
| O=C1[C@]2(S)C[C@@H]2[C@]1(O)OP | 5.7 ± 2.1 |
| O[C@@]1(OP)C2=C([S-])[C@@H]1C[OH+]2 | 88.3 ± 2.1 |
| O[C@@]1(OP)C2=C(S)[C@@H]1CO2 | 92.2 ± 2.1 |

---

| isomer | energy |
|---|---|
| N/N=C1\NCCC=C1O | 0.0 |
| N/N=C1\NCCCC1=O | 1.1 ± 0.6 |
| C=N/C(=N\N)C(=O)CC | 14.2 ± 0.6 |
| C=CCC(=O)C(=N)NN | 16.0 ± 0.6 |